Calculated reaction path (electronic energies, gas phase; machine-learned potential, ±0.6 kcal/mol)

CC1N=C(N)[SiH2]CN1 → CC1NC[SiH2]C(=N)N1 ([1,3] hydrogen shift)

Reactant (Å):
C -1.54 -1.83 0.82
C -0.87 -0.47 0.76
N 0.58 -0.69 0.81
C 1.38 -0.05 0.05
N 2.72 -0.39 0.07
Si 0.87 1.34 -1.13
C -0.89 1.62 -0.55
N -1.46 0.28 -0.34
H -1.14 -2.40 1.66
H -1.33 -2.39 -0.09
H -2.62 -1.72 0.93
H -1.11 0.08 1.68
H 2.98 -0.98 0.85
H 3.38 0.35 -0.12
H 1.82 2.46 -0.98
H 0.88 0.88 -2.54
H -1.51 2.17 -1.26
H -0.92 2.16 0.39
H -1.42 -0.28 -1.19

Transition state (Å), 44.2 kcal/mol above it:
C -1.35 -1.85 0.91
C -0.78 -0.45 0.79
N 0.68 -0.53 0.74
C 1.48 0.09 -0.12
N 2.64 -0.56 -0.04
Si 0.87 1.53 -1.15
C -0.92 1.60 -0.57
N -1.42 0.23 -0.32
H -0.89 -2.36 1.76
H -1.13 -2.41 0.01
H -2.42 -1.81 1.06
H -1.04 0.12 1.69
H 1.85 -1.19 0.89
H 3.50 -0.11 -0.30
H 1.68 2.73 -0.88
H 0.95 1.19 -2.59
H -1.58 2.09 -1.28
H -1.00 2.15 0.37
H -1.33 -0.34 -1.15

Product (Å), at 1.2 kcal/mol:
C -1.41 -1.80 1.03
C -0.67 -0.53 0.68
N 0.71 -0.89 0.33
C 1.63 0.06 -0.07
N 2.87 -0.12 0.21
Si 0.93 1.44 -1.16
C -0.88 1.53 -0.65
N -1.38 0.17 -0.36
H -0.90 -2.34 1.83
H -1.46 -2.45 0.16
H -2.42 -1.56 1.35
H -0.68 0.15 1.55
H 1.13 -1.57 0.95
H 3.44 0.62 -0.19
H 1.72 2.68 -0.94
H 1.05 1.02 -2.57
H -1.52 1.99 -1.40
H -0.99 2.12 0.26
H -1.38 -0.39 -1.20

Changing bonds at start, saddle and product (Å; atoms numbered as listed): N5–H13 1.01, 1.37, 2.38; N3–H13 2.42, 1.35, 1.01


CPC(C)(F)C(=O)NS → CPC(C)(F)/C(O)=N\S ([1,3] hydrogen shift)

Reactant (Å):
C -2.08 -0.16 -0.96
P -0.62 0.91 -1.29
C 0.73 -0.11 -0.45
C 0.82 -1.48 -1.08
F 1.94 0.54 -0.68
C 0.48 -0.23 1.05
O -0.11 -1.19 1.50
N 0.94 0.75 1.90
S 1.48 2.31 1.57
H -2.10 -0.56 0.05
H -2.10 -0.98 -1.67
H -2.97 0.45 -1.12
H -0.82 1.82 -0.22
H 1.69 -2.00 -0.68
H -0.06 -2.08 -0.86
H 0.93 -1.38 -2.16
H 0.73 0.53 2.86
H 0.30 2.95 1.63

Transition state (Å), 42.4 kcal/mol above it:
C -2.08 0.17 -0.58
P -0.60 0.83 -1.45
C 0.78 -0.14 -0.61
C 0.98 -1.48 -1.27
F 1.93 0.62 -0.80
C 0.52 -0.27 0.85
O 0.04 -1.34 1.36
N 0.66 0.59 1.84
S 1.24 2.18 1.80
H -2.01 0.20 0.50
H -2.26 -0.86 -0.89
H -2.94 0.77 -0.90
H -0.42 1.98 -0.65
H 1.81 -2.01 -0.80
H 0.08 -2.09 -1.17
H 1.20 -1.33 -2.33
H 0.17 -0.53 2.38
H 0.08 2.78 2.09

Product (Å), at 8.3 kcal/mol:
C -2.12 0.03 -0.81
P -0.61 0.83 -1.51
C 0.74 -0.05 -0.53
C 1.01 -1.42 -1.09
F 1.88 0.73 -0.72
C 0.45 -0.06 0.95
O -0.13 -1.22 1.34
N 0.63 0.84 1.83
S 1.32 2.35 1.47
H -2.17 0.07 0.27
H -2.18 -1.00 -1.14
H -2.98 0.56 -1.23
H -0.62 1.98 -0.70
H 1.83 -1.90 -0.55
H 0.13 -2.05 -1.02
H 1.29 -1.31 -2.14
H -0.32 -1.13 2.28
H 1.04 2.85 2.68

Changing bonds at start, saddle and product (Å; atoms numbered as listed): N8–H17 1.01, 1.34, 2.22; O7–H17 2.35, 1.31, 0.97


C/C=C(/CN)C(O)C1CC1 → C=C/C(=C\C1CC1)CN.O (loss of water)

Reactant (Å):
C 1.68 0.94 1.80
C 0.26 0.47 1.74
C -0.31 -0.25 0.76
C -1.77 -0.61 0.79
N -2.46 -0.18 2.00
C 0.40 -0.73 -0.48
O 1.64 -1.39 -0.20
C 0.68 0.38 -1.45
C -0.38 0.75 -2.44
C 0.86 0.04 -2.90
H 1.71 2.03 1.79
H 2.15 0.63 2.74
H 2.28 0.56 0.99
H -0.38 0.79 2.55
H -2.26 -0.14 -0.06
H -1.85 -1.70 0.62
H -2.14 -0.71 2.80
H -3.45 -0.35 1.91
H -0.26 -1.44 -0.99
H 1.51 -1.92 0.59
H 1.28 1.19 -1.05
H -0.50 1.79 -2.68
H -1.30 0.18 -2.42
H 1.58 0.61 -3.46
H 0.78 -1.00 -3.17

Transition state (Å), 67.5 kcal/mol above it:
C 1.60 0.87 1.54
C 0.21 0.63 1.70
C -0.61 0.06 0.74
C -1.97 -0.51 1.06
N -2.20 -0.64 2.50
C -0.01 -0.30 -0.50
O 1.55 -1.23 -0.02
C 0.55 0.67 -1.45
C -0.19 0.78 -2.77
C 1.19 0.19 -2.72
H 1.96 1.34 0.63
H 2.15 1.17 2.42
H 1.77 -0.43 0.82
H -0.20 0.67 2.70
H -2.76 0.14 0.68
H -2.08 -1.46 0.52
H -1.61 -1.35 2.89
H -3.16 -0.91 2.68
H -0.49 -1.14 -1.01
H 1.19 -1.98 0.46
H 0.89 1.61 -1.03
H -0.31 1.77 -3.18
H -1.02 0.11 -2.93
H 2.01 0.76 -3.11
H 1.29 -0.88 -2.82

Product (Å), at 6.7 kcal/mol:
C 1.20 1.40 1.58
C -0.10 1.11 1.62
C -0.79 0.19 0.70
C -1.86 -0.67 1.34
N -1.36 -1.30 2.56
C -0.58 0.11 -0.62
O 1.81 -2.06 -0.04
C 0.29 0.96 -1.44
C 0.00 1.07 -2.92
C 1.21 0.31 -2.46
H 1.87 0.95 0.87
H 1.63 2.09 2.31
H 1.07 -1.45 0.03
H -0.72 1.53 2.40
H -2.69 -0.02 1.63
H -2.24 -1.37 0.59
H -0.56 -1.88 2.36
H -2.07 -1.90 2.97
H -1.15 -0.63 -1.18
H 1.46 -2.90 0.25
H 0.68 1.85 -0.96
H 0.15 2.04 -3.38
H -0.84 0.51 -3.30
H 2.18 0.76 -2.60
H 1.19 -0.76 -2.52

Bond lengths, start to saddle to product (Å; atoms in order): C1–H13 1.08, 1.50, 3.25; C6–O7 1.43, 1.87, 3.28; O7–H13 2.38, 1.18, 0.96